Computed reactions and barriers (gas phase, no zero-point energy; products apart; closed-shell steps only)

C=CC(=[S:1])[S:2][NH:3][CH3:4]>>C=CC([SH:1])=[S:2].[NH:3]=[CH2:4]
broken S2–N3, C4–H5; formed S1–H5
energy change 16.0 ± 0.5 kcal/mol; barrier 43.3 ± 0.5 kcal/mol

C[NH:4][S:3]C(C=[CH2:1])=[S:2]>>C/[N:4]=[S:3]1/C(=C\[CH3:1])[S:2]1
broken N4–H5; formed C1–H5, S2–S3
energy change 28.5 ± 0.5 kcal/mol; barrier 52.8 ± 0.6 kcal/mol

C=[CH:1]C(SNC)=[S:2]>>C=[C:1]=C(SNC)[SH:2]
broken C1–H3; formed S2–H3
energy change 24.4 ± 0.5 kcal/mol; barrier 65.2 ± 0.5 kcal/mol

C[NH:3]SC(=S)[CH:2]=[CH2:1]>>C[N:3]1SC(=S)[CH2:2][CH2:1]1
broken N3–H4; formed C1–N3, C2–H4
energy change -10.1 ± 0.5 kcal/mol; barrier 89.1 ± 0.5 kcal/mol

C(=[CH2:1])=[N:2][CH:3]1CC=C[CH:4]=N1>>C([CH2:1][CH:4]1C=CC[CH:3]=N1)#[N:2]
broken N2–C3; formed C1–C4
energy change -30.0 ± 0.6 kcal/mol; barrier 17.9 ± 0.6 kcal/mol

C=C=N[CH:1]1N=CC=C[CH2:2]1>>C=C=N/[CH:1]=N/C=C\C=[CH2:2]
broken C1–C2
energy change 15.0 ± 0.6 kcal/mol; barrier 42.7 ± 0.6 kcal/mol

C=C=N[CH:1]1C[CH:2]=CC=N1>>C=C=N[C:1]1=NC=C[CH2:2]C1
broken C1–H3; formed C2–H3
energy change -4.3 ± 0.6 kcal/mol; barrier 43.0 ± 0.6 kcal/mol

C=C=NC1[CH2:1]C=CC=[N:2]1>>C=C=NC1[CH:1]=CC=C[NH:2]1
broken C1–H3; formed N2–H3
energy change -3.1 ± 0.6 kcal/mol; barrier 50.3 ± 0.6 kcal/mol

C=[C:1]=[N:2]C1N=CC=C[CH2:3]1>>C=[CH:1][N:2]1[C@H]2N=CC=C[C@H:3]21
broken C3–H4; formed C1–H4, N2–C3
energy change 6.1 ± 0.6 kcal/mol; barrier 55.8 ± 0.7 kcal/mol

C=C=NC1[CH2:1][CH:2]=CC=[N:3]1>>C=C=N[C@H]1[C@H:1]2[CH2:2]C=C[N:3]12
broken C1–H4; formed C1–N3, C2–H4
energy change 22.2 ± 0.6 kcal/mol; barrier 63.6 ± 0.7 kcal/mol

C[C:1]1(C#N)C(S)=C[C:2]1=S>>C/[C:1](C#N)=C(\S)C=[C:2]=S
broken C1–C2
energy change -1.5 ± 0.6 kcal/mol; barrier 26.3 ± 0.6 kcal/mol

C[C:1]1(C#[N:2])C(=S)C=[C:3]1[SH:4]>>C[C:1](=C=[NH:2])C(=S)C=[C:3]=[S:4]
broken C1–C3, S4–H5; formed N2–H5
energy change 15.2 ± 0.6 kcal/mol; barrier 36.6 ± 0.6 kcal/mol

CC1(C#N)C(=S)[CH:1]=[C:2]1[SH:3]>>C[C@]1(C#N)C(=S)[C@H:1]2[C@@H:2]1[S:3]2
broken S3–H4; formed C1–S3, C2–H4
energy change 5.9 ± 0.6 kcal/mol; barrier 48.3 ± 2.1 kcal/mol

C[C:1]1(C#N)C(=S)C=[C:2]1[SH:3]>>C[CH:1](C#N)C(=S)C=[C:2]=[S:3]
broken C1–C2, S3–H4; formed C1–H4
energy change -2.2 ± 0.6 kcal/mol; barrier 66.0 ± 0.7 kcal/mol

CCC(Cl)[N:1]([CH2:2]Cl)[O:3]C>>CCC(Cl)/[N:1]=[CH:2]\Cl.C[OH:3]
broken N1–O3, C2–H4; formed O3–H4
energy change -18.7 ± 0.6 kcal/mol; barrier 57.9 ± 2.1 kcal/mol

CCC(Cl)[N:1]([CH2:2][Cl:3])[O:4]C>>CCC(Cl)[N:1]([CH2:2][O:4]C)[Cl:3]
broken N1–O4, C2–Cl3; formed N1–Cl3, C2–O4
energy change -4.0 ± 0.6 kcal/mol; barrier 61.3 ± 0.7 kcal/mol

CCC(Cl)[N:1]([CH2:2]Cl)[O:3]C>>CCC(Cl)/[N:1]=[CH:2]/Cl.C[OH:3]
broken N1–O3, C2–H4; formed O3–H4
energy change -19.1 ± 0.6 kcal/mol; barrier 84.5 ± 0.6 kcal/mol

CCC(Cl)[N:1]([CH2:2]Cl)[O:3]C>>CC[C@@H](Cl)[NH:1][C@H:2](Cl)[O:3]C
broken N1–O3, C2–H4; formed N1–H4, C2–O3
energy change -36.1 ± 0.6 kcal/mol; barrier 89.7 ± 0.7 kcal/mol